Calculated reaction energies (electronic energies, gas phase; products apart; machine-learned potential, ±0.8 kcal/mol)

reactant: C=NC(C)C/C(S)=C\CC=S
product: C=N[C@@H](C)/C=C(/S)[C@H]1C[C@H]1S
reaction energy: 10.6 kcal/mol

reactant: C=NC(C)C/C(S)=C\CC=S
product: C=C(S)C(CC=S)C/N=C/C
reaction energy: -0.9 kcal/mol

reactant: C=NC(C)C/C(S)=C\CC=S
product: C=NC(C)CC(=S)CCC=S
reaction energy: -2.6 kcal/mol

reactant: C=NC(C)C/C(S)=C\CC=S
product: C=C(S)CCC=S.C=CN=C
reaction energy: 26.5 kcal/mol

reactant: C=NC(C)C/C(S)=C\CC=S
product: CC1C/C(=C\CC=S)SN1C
reaction energy: -3.6 kcal/mol